Calculated reactions, lowest barriers found (electronic energies, gas phase; reactants and products apart; closed-shell steps only)

reaction, barrier, reaction energy (kcal/mol)
CCC[C@H](Br)[C@@H](C)Br >> Br.CC/C=C/C(C)Br  50.9 ± 0.6  20.3 ± 0.6
CCC[C@H](Br)[C@@H](C)Br >> Br.C=CC(Br)CCC  52.4 ± 0.6  22.8 ± 0.6
CCC[C@H](Br)[C@@H](C)Br >> Br.CCC/C=C(/C)Br  54.6 ± 0.6  20.6 ± 0.6
CCC[C@H](Br)[C@@H](C)Br >> Br.C/C=C(\Br)CCC  55.7 ± 0.6  20.2 ± 0.6
CCC[C@H](Br)[C@@H](C)Br >> CCCC(Br)(Br)CC  70.0 ± 0.6  2.8 ± 0.6
CCC[C@H](Br)[C@@H](C)Br >> CCCC(C)C(Br)Br  76.5 ± 0.6  5.0 ± 0.6
CNCCC(C)SO >> C=CCCNC.OS  56.4 ± 0.6  28.6 ± 0.6
CNCCC(C)SO >> C/C=C\CNC.OS  58.3 ± 0.6  27.7 ± 0.6
CNCCC(C)SO >> CNCCC(C)=S.O  59.9 ± 0.6  -1.1 ± 0.6
CNCCC(C)SO >> C=CC(C)SO.CN  67.5 ± 0.6  17.2 ± 0.6
CNCCC(C)SO >> CNCCCCSO  86.0 ± 0.7  2.0 ± 0.6
CNCCC(C)SO >> C=NC.CC(C)SO  106.7 ± 0.6  18.0 ± 0.6
NC(F)C#CN=S >> N/C=C(\F)C#[N+][S-]  31.1 ± 2.1  -34.9 ± 2.1
NC(F)C#CN=S >> N/C=C(/F)C#[N+][S-]  35.1 ± 2.1  -32.8 ± 2.1
NC(F)C#CN=S >> F.N=CC#CN=S  42.9 ± 2.1  12.0 ± 2.1
NC(F)C#CN=S >> NC(F)=C=C=NS  43.9 ± 2.1  -19.2 ± 2.1
NC(F)C#CN=S >> NC=C=C(F)N=S  46.8 ± 2.1  -3.8 ± 2.1
C=CNC(C)F.CC1(C23N=S2N3)CS1 >> C[C@H](F)/N=C/CC1([C@]2(C)CS2)NSN1  23.7 ± 1.0  -6.0 ± 1.0
C=CNC(C)F.CC1(C23N=S2N3)CS1 >> CC(F)NC(C)S12=NC1(C1(C)CS1)N=2  26.6 ± 1.0  -3.0 ± 1.0
C=CNC(C)F.CC1(C23N=S2N3)CS1 >> CC(F)NC(C)N1S2=NC12C1(C)CS1  37.6 ± 1.0  -22.0 ± 1.0
C=CNC(C)F.CC1(C23N=S2N3)CS1 >> CC(F)NCCN1S2=NC12C1(C)CS1  60.2 ± 1.0  -16.4 ± 1.0
O=C(S)[BH2-][S+]1C(S)N1O >> O=NC(S)S[BH2-]C(O)=[SH+]  5.4 ± 0.6  -2.8 ± 0.7
O=C(S)[BH2-][S+]1C(S)N1O >> O=C(S)[BH2-]S/[N+](O)=C\S  22.3 ± 0.7  -20.1 ± 0.6
O=C(S)[BH2-][S+]1C(S)N1O >> O/N=C/S.O=C(S)BS  28.5 ± 0.6  -26.2 ± 0.6
O=C(S)[BH2-][S+]1C(S)N1O >> O=C(S)[BH2-]S[NH+](O)C=S  33.2 ± 0.6  -4.5 ± 0.7
C=C1CCCC1(CO)C(C)C >> C=O.CC1=C(C(C)C)CCC1  41.5 ± 0.4  15.8 ± 0.4
C=C1CCCC1(CO)C(C)C >> C=C1CCCC1C(C)C.C=O  92.8 ± 0.4  20.7 ± 0.4
C=C1CCCC1(CO)C(C)C >> C=CC(CO)(C(=C)C)C(C)C  96.0 ± 2.0  21.5 ± 0.4
C=C1CCCC1(CO)C(C)C >> C=C1CCCC1CO.C=CC  106.9 ± 0.5  24.9 ± 0.4
C=C1OP1 >> O=C1CP1  32.4 ± 2.0  -4.0 ± 0.3
C=C1OP1 >> C1C2OP12  51.9 ± 2.0  2.5 ± 0.3
C=C1OP1 >> C=C1[OH+][P-]1  56.8 ± 0.3  37.4 ± 2.0
C=C1OP1 >> C#CPO  56.9 ± 0.3  -8.5 ± 0.3
C=C1OP1 >> CC1=PO1  64.3 ± 0.3  6.9 ± 0.3
C=C1OC(C(=N)CO)=CC1N >> C=C/C(N)=C\C(=O)C(=N)CO  78.8 ± 0.8  -6.5 ± 0.8
C=C1OC(C(=N)CO)=CC1N >> C=C=C(N)CC(=O)C(=N)CO  85.1 ± 0.8  15.8 ± 0.8
C=C1OC(C(=N)CO)=CC1N >> C=C1OC(C#N)=CC1N.CO  106.6 ± 2.1  18.2 ± 0.8